Loss of methane, calculated barrier and reaction energy (gas phase, electronic energies; products apart; closed-shell steps only; from a machine-learned potential)

barrier, reaction energy in eV
C[SiH2]S → C.[SiH2]=S: 2.46 ± 0.01, 1.14 ± 0.01
CON(S)C(C)(C)C[SiH3] → C.CC1(C)C[SiH2]ON1S: 3.08 ± 0.03, -1.38 ± 0.03
CCC1=C(N)CCCN1 → C.C=C1NCCCC1=N: 3.08 ± 0.03, 0.71 ± 0.03
CC/C(=C\CN)CO → C.C=C(/C=C/N)CO: 3.59 ± 0.09, 0.46 ± 0.02
CC1COCC(F)=C1O → C.OC1=CCOC=C1F: 3.82 ± 0.03, 1.00 ± 0.03
CC(=C=CO)C1CCNC1 → C.O=CC#CC1CCNC1: 3.58 ± 0.03, 0.56 ± 0.03
C=C1[C@H](C)C=N[C@]1(C)O → C.C=C1C(=O)N=CC1C: 3.83 ± 0.03, 0.21 ± 0.03
C[SiH2]O → C.O=[SiH2]: 3.02 ± 0.01, 1.92 ± 0.01
CO[SiH2]C[Si](C)(C)C → C.C[Si](C)(C)C[SiH]=O: 3.84 ± 0.02, 0.65 ± 0.02
C/C(O)=C(/C)OC(C)S → C.C/C(O)=C(/C)OC=S: 3.88 ± 0.09, 0.44 ± 0.03
C=C[C@H](F)C1=CCN[C@@H]1C → C.C=CC(F)c1cc[nH]c1: 2.92 ± 0.03, -0.32 ± 0.03
C[C@@H](B(O)OCS)[C@H](C)N → C.CC(C=N)B(O)OCS: 3.98 ± 0.09, 0.66 ± 0.03
C[SiH2]B(O)O → C.OB1O[SiH2]1: 2.78 ± 0.02, 1.02 ± 0.02
C=C=C=C(C)C(C)O → C.C=C=C=C(C)C=O: 3.86 ± 0.02, 0.34 ± 0.01
C[SiH2]N(C)C → C.CN1C[SiH2]1: 4.11 ± 0.02, 1.87 ± 0.02